Computed reactions, easiest found (gas phase, no zero-point energy; reactants and products apart; closed-shell steps only; machine-learned potential)

From CSC(NC(C)C)C(=O)Cl

| product | barrier (kcal/mol) | reaction energy (kcal/mol) | kind |
|---|---|---|---|
| CS/C=N/C(C)C.Cl.[C-]#[O+] | 35 ± 1 | 16 ± 1 |  |
| C=S.CC(C)N/C=C(/O)Cl | 46 ± 1 | 43 ± 1 |  |
| CS[C@@H]1N(C(C)C)[C@@]1(O)Cl | 69 ± 1 | 25 ± 1 |  |
| CS/C(NC(C)C)=C(\O)Cl | 77 ± 1 | 15 ± 1 | [1,3] hydrogen shift |
| C.C/C=N/C(SC)C(=O)Cl | 101 ± 1 | 17 ± 1 | loss of methane |

From C#[N+][O-].FCC1CN1

| product | barrier (kcal/mol) | reaction energy (kcal/mol) | kind |
|---|---|---|---|
| FCC1CN1.[C-]#[N+]O | 64 ± 1 | 15 ± 1 | hydrogen shift, carried by another molecule |

From C=P.Nc1ccc(C2CN2)cc1

| product | barrier (kcal/mol) | reaction energy (kcal/mol) | kind |
|---|---|---|---|
| NC1=C[C@@H]2PC[C@H]1C=C2[C@@H]1CN1 | 17 ± 1 | -9 ± 1 | [4+2] cycloaddition |
| NC1=C[C@@H]2PC[C@H]1C=C2[C@H]1CN1 | 18 ± 1 | -8 ± 1 | [4+2] cycloaddition |
| CP[C@@H]1C=C([C@H]2CN2)C=CC1=N | 22 ± 1 | -5 ± 1 | addition |
| CPC1C=C(N)C=C/C1=C1\CN1 | 37 ± 1 | 6 ± 1 | addition |
| C=P[C@@]1(N)C=CC([C@@H]2CN2)=CC1 | 47 ± 2 | 12 ± 1 | addition |